Calculated barriers (electronic energies, gas phase; relative to separate molecules; machine-learned potential, ±0.8 kcal/mol)

**FCOC[SiH3].OB1NCC1Br**
* OB1C(Br)CN1[SiH2]COCF.[H][H], barrier 54 kcal/mol

---

**C[Si](C)(C)C=O.NC(=O)C1CP1**
* C[Si](C)(C)C(O)O/C(N)=C1/CP1, barrier 37 kcal/mol  (addition)
* C[SiH](C)C.O=CNC(=O)C1CP1, barrier 60 kcal/mol

---

**CC=C=C=C(Cl)C(=O)C(N)O**
* CC=C=C=C(Cl)C(=O)C=O.N, barrier 40 kcal/mol  (loss of ammonia)
* CC=C=C=C(Cl)C(=O)C=N.O, barrier 61 kcal/mol  (loss of water)
* CC=C=C=C(Cl)C=O.NC=O, barrier 72 kcal/mol

---

**C=C1CPC1C.C=CCPC**
* CP/C=C/C[C@]1(C)CP[C@H]1C, barrier 37 kcal/mol  (addition)
* CP/C=C\C[C@]1(C)CP[C@@H]1C, barrier 37 kcal/mol  (addition)

---

**CC1=NNC1F.PC1=CCC=C1**
* C[C@]12[C@H]3C=C(P)[C@H](C3)N1N[C@@H]2F, barrier 17 kcal/mol  ([4+2] cycloaddition)
* C[C@]1([C@@H]2CC=CC2=P)NN[C@@H]1F, barrier 22 kcal/mol  (addition)
* CC1=C(F)NN1[C@H]1CC=C[C@@H]1P, barrier 43 kcal/mol  (addition)
* C[C@]1(PC2=CCC=C2)NN[C@@H]1F, barrier 66 kcal/mol  (addition)

---

**N[C@H]1CO[C@@H]2NC(=S)[C@H]1[C@@H]2S**
* N[C@H]1CO[C@@H]2N=C(S)[C@H]1[C@@H]2S, barrier 45 kcal/mol  ([1,3] hydrogen shift)
* NC1COC2C(S)C=C([S-])[NH+]12, barrier 53 kcal/mol
* N[C@@H](CO)[C@H]1C(=S)N=C[C@H]1S, barrier 60 kcal/mol
* N[C@H]1CO[C@@H](C=S)NC(=S)C1, barrier 80 kcal/mol

---

**C=C1NCC[C@H]1[C@](C)(N)O**
* C=C1NCCC1C(C)=O.N, barrier 40 kcal/mol  (loss of ammonia)
* C.C=C1NCCC1C(=N)O, barrier 104 kcal/mol  (loss of methane)

---

**CC(O)(Cl)N1OO1.NC1=CC(F)N1**
* CC(=O)N1OO1.NC1=[NH+]C(F)C1.[Cl-], barrier -1 kcal/mol  (loss of chloride)